Computed reactions, easiest found (gas phase, electronic energies; relative to separate molecules; machine-learned potential, ±0.9 kcal/mol)

Reactant: CC1OCN1S.Cc1c[nH]sc1=O
Product: C[C@@H]1OCN1S[C@@]1(C)CNSC1=O
Barrier: 39.9 kcal/mol
Reaction energy: -13.4 kcal/mol